Isomers, calculated energies in eV (gas phase, electronic energies; best shapes found; from a machine-learned potential)

| isomer | energy |
|---|---|
| C=C1CC=CN=C1F | 0.00 |
| C=C1C=CC=NC1F | 0.18 ± 0.02 |
| C=C1C=C[C@@H]2N[C@]12F | 0.94 ± 0.02 |
| F[C@@]12C[C@@]13C[C@H]3C=N2 | 2.18 ± 0.02 |

| isomer | energy |
|---|---|
| CS[C@@H](N)[C@H](C)[C@H](C)F | 0.00 |
| C[NH2+][C@H]([S-])[C@H](C)[C@H](C)F | 0.87 ± 0.03 |
| CS[C@@H]([NH3+])[C-](C)[C@H](C)F | 3.46 ± 0.03 |

| isomer | energy |
|---|---|
| CC(=O)OC1CNC(=N)C1 | 0.00 |
| CC(=O)OC(CN)CC#N | 0.22 ± 0.03 |
| C[C@@]1(O)NC[C@@H](CC#N)O1 | 0.48 ± 0.03 |
| C=C(O)OC(CN)CC#N | 1.36 ± 0.03 |

| isomer | energy |
|---|---|
| COCCN(C)C=O | 0.00 |
| CN(C)CCOC=O | 0.02 ± 0.02 |
| CN(C)C1COCO1 | 0.56 ± 0.02 |

| isomer | energy |
|---|---|
| B[C@@H]1C[C@@](C)(N)NO1 | 0.00 |
| BC(CC(C)=N)ON | 0.50 ± 0.02 |
| [BH2-]=C(CC(C)=N)O[NH3+] | 1.84 ± 0.03 |

| isomer | energy |
|---|---|
| N[C@@]1(F)OCCC[C@H]1O | 0.00 |
| C=CC[C@@H](O)[C@@](N)(O)F | 0.59 ± 0.03 |
| N=C(F)C(O)CCCO | 0.74 ± 0.03 |

| isomer | energy |
|---|---|
| CC1OC(C)(C)O[Si]1(C)C | 0.00 |
| CC(=O)OC(C)[Si](C)(C)C | 0.60 ± 0.03 |
| C=C(O)OC(C)[Si](C)(C)C | 1.86 ± 0.03 |

| isomer | energy |
|---|---|
| CSCC(OC(C)=O)C(C)(C)C | 0.00 |
| CSCC(O)C(C)(C)CC(C)=O | 0.57 ± 0.04 |
| C=C(O)OC(CSC)C(C)(C)C | 1.19 ± 0.04 |

| isomer | energy |
|---|---|
| N/C=C(\F)[C]Cl | 0.00 |
| N/C=C(/Cl)[C]F | 0.03 ± 0.02 |
| NC1C(F)=C1Cl | 0.17 ± 0.02 |

| isomer | energy |
|---|---|
| C/[O+]=C(O)/C=C\O | 0.00 |
| C/[O+]=C(O)/C=C/O | 0.28 ± 0.01 |
| COC(=O)CC=[OH+] | 0.69 ± 0.01 |